Easiest reactions found, calculated (electronic energies, gas phase; products apart; ±0.02 eV)

{"reactant": "BCC(C)C(=C)N", "reactions_ev": [{"product": "B[C@H]1[C@@H](C)[C@]1(C)N", "reaction_energy": 0.2, "barrier": 2.14}, {"product": "BCC(C)C(C)=N", "reaction_energy": -0.14, "barrier": 2.77, "type": "[1,3] hydrogen shift"}, {"product": "B=C.C/C=C(\\C)N", "reaction_energy": 1.57, "barrier": 2.97}]}